Calculated reaction energies (gas phase, no zero-point energy; products apart; closed-shell steps only; from a machine-learned potential)

Reactions of COc1ccc(C(N)C(=O)NC[N+](=O)[O-])cc1
1. COc1ccc(C(N)C(=O)N/C=[N+](\[O-])O)cc1; ΔE = 78 ± 5 kJ/mol  ([1,3] hydrogen shift)
Reactions of NCC(=O)NCCO
1. NCC1(O)NCCO1; ΔE = 39 ± 2 kJ/mol
2. NC/C(O)=N\CCO; ΔE = 73 ± 2 kJ/mol  ([1,3] hydrogen shift)
3. NCCOC(=O)CN; ΔE = 29 ± 2 kJ/mol
4. C=CNC(=O)CN.O; ΔE = 46 ± 2 kJ/mol  (loss of water)
5. N/C=C(/O)NCCO; ΔE = 109 ± 2 kJ/mol  ([1,3] hydrogen shift)
6. C=CO.N=C(O)CN; ΔE = 127 ± 2 kJ/mol
7. C=CO.NCC(N)=O; ΔE = 76 ± 2 kJ/mol
Reactions of CC(=O)NCNC(=O)C(N)C(F)F
1. C[C@]1(O)NCN1C(=O)[C@H](N)C(F)F; ΔE = 148 ± 4 kJ/mol
2. C=C(O)NCNC(=O)C(N)C(F)F; ΔE = 118 ± 4 kJ/mol  ([1,3] hydrogen shift)
3. CC(=O)N1CN[C@]1(O)[C@@H](N)C(F)F; ΔE = 150 ± 4 kJ/mol
4. CC(=O)NCN=C=O.NCC(F)F; ΔE = 101 ± 4 kJ/mol
Reactions of N[C@H](C(=O)NCS)[C@H]1CO1
1. C=S.NC(=O)[C@@H](N)[C@H]1CO1; ΔE = 97 ± 3 kJ/mol
2. C=NC(=O)[C@@H](N)[C@H]1CO1.S; ΔE = 132 ± 3 kJ/mol  (loss of hydrogen sulfide)
3. CC(=O)C(N)C(=O)NCS; ΔE = -117 ± 3 kJ/mol
Reactions of NCC(=O)NCc1ccncc1
1. N/C=C(/O)NCc1ccncc1; ΔE = 109 ± 4 kJ/mol  ([1,3] hydrogen shift)
2. NCC1=NCC2(C=CN=CC2)O1; ΔE = 145 ± 4 kJ/mol
3. CN.O=C=NCc1ccncc1; ΔE = 98 ± 4 kJ/mol  (loss of methylamine)
4. NCC1=NC[C@H]2C=CN=C[C@@H]2O1; ΔE = 165 ± 4 kJ/mol
Reactions of C#CCCNC(=O)C(N)C1CC1
1. C#CCCN[C@]1(O)N[C@@H]1C1CC1; ΔE = 157 ± 4 kJ/mol
2. C#CCCN=C=O.NCC1CC1; ΔE = 91 ± 4 kJ/mol